Loss of hydrogen fluoride, calculated barrier and reaction energy (gas phase, no zero-point energy; products apart; closed-shell steps only; from a machine-learned potential, ±0.5 kcal/mol)

barrier, reaction energy in kcal/mol
CCC[C@@](N)(F)[C@H](C)O → CCC/C(N)=C(\C)O.F: 83, 17
CCOCC(C)F → C=CCOCC.F: 62, 17
CC1CCC(F)=C(F)O1 → CC1CC=C=C(F)O1.F: 92, 48
C/C=C(\CF)OCO → C=CC(=C)OCO.F: 67, 7
FCC1C=N1 → C=C1C=N1.F: 78, 19
N#COC(N)F → F.N#COC=N: 52, 14